Computed reactions, easiest found (electronic energies, gas phase; reactants and products apart; closed-shell steps only; machine-learned potential)

Reactions of CO[Si](C)(C)C.PCC1C=C1

| product | reaction energy (eV) | barrier (eV) | kind |
|---|---|---|---|
| C[Si](C)(C)OC[C@@H]1C[C@@H]1CP | -2.24 ± 0.03 | 3.19 ± 0.03 | addition |

* * *

Reactions of C=CONC=O.CCC(F)=C=N

| product | reaction energy (eV) | barrier (eV) | kind |
|---|---|---|---|
| CC[C@@](F)(C#N)[C@H](C)ONC=O | -2.52 ± 0.04 | 0.90 ± 0.04 | addition |
| CCC(F)(C#N)CCONC=O | -2.48 ± 0.04 | 1.01 ± 0.04 | addition |
| C=CO/N=C/OC(F)(C=N)CC | -1.20 ± 0.04 | 1.55 ± 0.04 | addition |

* * *

Reactions of O=c1[nH]c(P)cs1

| product | reaction energy (eV) | barrier (eV) | kind |
|---|---|---|---|
| Oc1nc(P)cs1 | 0.32 ± 0.02 | 2.16 ± 0.02 | [1,3] hydrogen shift |
| O=C1N[C@@H]2P[C@@H]2S1 | 0.32 ± 0.02 | 2.43 ± 0.09 |  |
| O=C1NC(=P)CS1 | 0.04 ± 0.02 | 2.81 ± 0.02 | [1,3] hydrogen shift |
| O=C=N/C(P)=C\S | 0.77 ± 0.02 | 2.83 ± 0.02 |  |
| O=C=NC(P)C=S | 1.02 ± 0.02 | 3.06 ± 0.02 |  |
| O=C/N=C(/P)C=S | 1.85 ± 0.02 | 3.29 ± 0.02 |  |
| O=CNC(=P)C=S | 1.25 ± 0.02 | 3.60 ± 0.02 |  |

* * *

Reactions of C=C(Cl)C(=O)Cl.C=CBC(P)S

| product | reaction energy (eV) | barrier (eV) | kind |
|---|---|---|---|
| PC1[SH+][BH-]1C1CCC(Cl)=C(Cl)O1 | -1.05 ± 0.04 | 0.77 ± 0.04 |  |

* * *

Reactions of CCC[C@@](C)(O)[C@@H](C)SC

| product | reaction energy (eV) | barrier (eV) | kind |
|---|---|---|---|
| C.CCCC(=O)C(C)SC | 0.24 ± 0.03 | 3.76 ± 0.03 | loss of methane |
| CCC.CSC(C)C(C)=O | 0.35 ± 0.03 | 4.03 ± 0.03 |  |
| C.CCC/C(O)=C(/C)SC | 0.73 ± 0.03 | 4.75 ± 0.03 | loss of methane |

* * *

Reactions of C/C=C(/Br)C#CC#CN=O

| product | reaction energy (eV) | barrier (eV) | kind |
|---|---|---|---|
| C/C=C(/Br)C(=O)C#CC#N | -3.52 ± 0.03 | 2.68 ± 0.04 | [1,5] shift of a group |
| CC1C(Br)=C=C=C1C#[N+][O-] | 1.32 ± 0.03 | 2.76 ± 0.09 | ring closure (ring of 5) |

* * *

Reactions of CC1=NCC(=O)C1C

| product | reaction energy (eV) | barrier (eV) | kind |
|---|---|---|---|
| C=N/C(C)=C(/C)C=O | 1.06 ± 0.02 | 2.97 ± 0.02 |  |
| C/C=C(C)/N=C\C=O | 1.26 ± 0.02 | 3.08 ± 0.02 |  |
| C=C1NCC(=O)C1C | 0.34 ± 0.02 | 3.09 ± 0.02 | [1,3] hydrogen shift |
| CC1=NCC(O)=C1C | 0.20 ± 0.02 | 3.24 ± 0.03 | [1,3] hydrogen shift |
| CC1=NC=C(O)C1C | 0.47 ± 0.02 | 3.37 ± 0.02 | [1,3] hydrogen shift |
| C.CC1=CC(=O)C=N1 | 1.12 ± 0.02 | 3.56 ± 0.09 | loss of methane |

* * *

Reactions of F[C@@H]1CN[C@H]2CON1O2

| product | reaction energy (eV) | barrier (eV) | kind |
|---|---|---|---|
| C=O.FC1C[NH+]=CO[N-]1 | 0.88 ± 0.03 | 1.76 ± 0.03 | retro-cycloaddition |
| OCC1NCC(F)=NO1 | -1.24 ± 0.03 | 2.54 ± 0.09 |  |
| C1=CN2OCC(N1)O2.F | 0.65 ± 0.03 | 2.93 ± 0.03 | loss of hydrogen fluoride |
| ON1OCC=NCC1F | 0.59 ± 0.03 | 2.95 ± 0.03 |  |